Computed reactions, easiest found (gas phase, electronic energies; reactants and products apart; closed-shell steps only)

{
 "reactant": "CC/C=C(\\C#CC=N)NS",
 "reactions_kcal_mol": [
  {
   "product": "C/C=C\\C(=C=CC=N)NS",
   "reaction_energy": 0.2,
   "barrier": 45.7,
   "error": 0.7,
   "type": "[1,5] hydrogen shift"
  },
  {
   "product": "CCC/C(C#CC=N)=[NH+]/[S-]",
   "reaction_energy": -2.1,
   "barrier": 50.1,
   "error": 0.7,
   "type": "[1,4] hydrogen shift"
  },
  {
   "product": "CCC1NC=C=C=C1NS",
   "reaction_energy": 40.2,
   "barrier": 55.2,
   "error": 0.7,
   "type": "ring closure (ring of 6)"
  },
  {
   "product": "CCCC(=C=C=C=N)NS",
   "reaction_energy": 14.5,
   "barrier": 65.4,
   "error": 0.7,
   "type": "[1,5] hydrogen shift"
  },
  {
   "product": "CC/C=C1/NS/C1=C\\C=N",
   "reaction_energy": -16.1,
   "barrier": 70.8,
   "error": 2.1
  }
 ]
}

---

{
 "reactant": "N=C1CSC1F.O[C@]1(Cl)C[C@@H]1Cl",
 "reactions_kcal_mol": [
  {
   "product": "N=C(CSCF)O[C@]1(Cl)C[C@@H]1Cl",
   "reaction_energy": -20.6,
   "barrier": 63.2,
   "error": 0.8
  }
 ]
}

---

{
 "reactant": "OCOC1=CC1",
 "reactions_kcal_mol": [
  {
   "product": "C=O.O=C1CC1",
   "reaction_energy": -6.3,
   "barrier": 32.1,
   "error": 0.2,
   "type": "loss of formaldehyde"
  },
  {
   "product": "C=C[C]OCO",
   "reaction_energy": 14.5,
   "barrier": 33.4,
   "error": 0.2,
   "type": "ring opening"
  },
  {
   "product": "C=O.OC1=CC1",
   "reaction_energy": 16.0,
   "barrier": 52.9,
   "error": 0.3,
   "type": "loss of formaldehyde"
  },
  {
   "product": "O/C=[O+]/[C-]1CC1",
   "reaction_energy": 34.6,
   "barrier": 60.9,
   "error": 2.0,
   "type": "[1,4] hydrogen shift"
  }
 ]
}

---

{
 "reactant": "C#CC(Br)=C=C.CCCC1=CNO1",
 "reactions_kcal_mol": [
  {
   "product": "C=C1C(Br)=C=C[C@]2(CCC)ON[C@H]12",
   "reaction_energy": -40.6,
   "barrier": 24.5,
   "error": 1.0,
   "type": "[4+2] cycloaddition"
  }
 ]
}